Computed reactions, easiest found (gas phase, electronic energies; reactants and products apart; closed-shell steps only; from a machine-learned potential)

Reactant: C=CO.CC(=O)CC=C=O
Product: CC(=O)C/C=C(/O)CC=O
Reaction energy: -26.1 ± 0.4 kcal/mol
Barrier: 15.7 ± 0.4 kcal/mol

Reactant: C=CO.CC(=O)CC=C=O
Product: C/C(=C\C=C=O)OC(C)O
Reaction energy: -12.2 ± 0.4 kcal/mol
Barrier: 34.8 ± 0.4 kcal/mol

Reactant: C=CO.CC(=O)CC=C=O
Product: C=CO/C(O)=C\CC(C)=O
Reaction energy: -10.2 ± 0.4 kcal/mol
Barrier: 38.6 ± 0.4 kcal/mol

Reactant: C=CO.CC(=O)CC=C=O
Product: CC(=O)CC#COC(C)O
Reaction energy: +4.8 ± 0.4 kcal/mol
Barrier: 42.6 ± 0.4 kcal/mol

Reactant: C=CCC(=O)C(=O)c1ccco1
Product: C=CC(C=O)C(=O)c1ccco1
Reaction energy: +2.6 ± 0.5 kcal/mol
Barrier: 64.2 ± 0.5 kcal/mol

Reactant: C=CCC(=O)C(=O)c1ccco1
Product: O=C1C[C@H]2COC1=C1OC=C[C@H]12
Reaction energy: +43.2 ± 0.5 kcal/mol
Barrier: 67.2 ± 0.5 kcal/mol

Reactant: C=CCC(=O)C(=O)c1ccco1
Product: C=C/C=C(\O)C(=O)c1ccco1
Reaction energy: -2.2 ± 0.5 kcal/mol
Barrier: 71.7 ± 0.5 kcal/mol

Reactant: C=CCC(=O)C(=O)c1ccco1
Product: C/C=C\C(=O)C(=O)c1ccco1
Reaction energy: -2.5 ± 0.5 kcal/mol
Barrier: 79.5 ± 0.5 kcal/mol

Reactant: C=P.CC(=O)CC=C=O
Product: CPC(=O)/C=C\C(C)=O
Reaction energy: -28.7 ± 0.6 kcal/mol
Barrier: 17.8 ± 0.6 kcal/mol

Reactant: C=P.CC(=O)CC=C=O
Product: CPO/C(C)=C\C=C=O
Reaction energy: -26.7 ± 0.6 kcal/mol
Barrier: 23.0 ± 0.6 kcal/mol

Reactant: C=P.CC(=O)CC=C=O
Product: CC(=O)/C=C/C(=O)CP
Reaction energy: -31.7 ± 0.6 kcal/mol
Barrier: 24.1 ± 0.6 kcal/mol

Reactant: C=P.CC(=O)CC=C=O
Product: C=PC(C=O)CC(C)=O
Reaction energy: -27.8 ± 0.6 kcal/mol
Barrier: 26.3 ± 0.6 kcal/mol

Reactant: C=P.CC(=O)CC=C=O
Product: C=PC(=O)CCC(C)=O
Reaction energy: -30.1 ± 0.6 kcal/mol
Barrier: 34.7 ± 0.6 kcal/mol

Reactant: C=P.CC(=O)CC=C=O
Product: C=C(CC=C=O)OCP
Reaction energy: -1.3 ± 0.6 kcal/mol
Barrier: 38.2 ± 0.6 kcal/mol

Reactant: C=P.CC(=O)CC=C=O
Product: CPC(=C=O)CC(C)=O
Reaction energy: -32.4 ± 0.6 kcal/mol
Barrier: 40.8 ± 0.7 kcal/mol

Reactant: C=P.CC(=O)CC=C=O
Product: CC(=O)CC#COCP
Reaction energy: +16.8 ± 0.7 kcal/mol
Barrier: 42.7 ± 0.6 kcal/mol

Reactant: CC(C#N)C(=C=O)CO
Product: C=O.CC(C#N)C#CO
Reaction energy: +51.1 ± 0.6 kcal/mol
Barrier: 55.6 ± 0.6 kcal/mol

Reactant: CC(C#N)C(=C=O)CO
Product: C=O.CC(C#N)C=C=O
Reaction energy: +20.3 ± 0.6 kcal/mol
Barrier: 63.3 ± 0.6 kcal/mol

Reactant: CC(C#N)C(=C=O)CO
Product: CC1C(=N)OCC1=C=O
Reaction energy: -3.1 ± 0.6 kcal/mol
Barrier: 64.7 ± 0.6 kcal/mol

Reactant: CC(C#N)C(=C=O)CO
Product: N#C[C@H]1C[C@]1(C=O)CO
Reaction energy: +3.0 ± 0.6 kcal/mol
Barrier: 66.0 ± 0.6 kcal/mol

Reactant: CC(C#N)C(=C=O)CO
Product: C[C@H](C#N)[C@@H]1COC1=O
Reaction energy: -17.1 ± 0.6 kcal/mol
Barrier: 67.5 ± 0.6 kcal/mol

Reactant: CC(C#N)C(=C=O)CO
Product: CC(C#N)C1=C(O)OC1
Reaction energy: +13.2 ± 0.6 kcal/mol
Barrier: 73.1 ± 0.7 kcal/mol

Reactant: CC(C#N)C(=C=O)CO
Product: CC1(C(=C=O)CO)C=N1
Reaction energy: +39.2 ± 0.6 kcal/mol
Barrier: 78.8 ± 2.1 kcal/mol

Reactant: CC(=C=O)c1ccncc1.O=[N+]([O-])O
Product: CC1(c2ccncc2)ON(O)OC1=O
Reaction energy: -23.4 ± 1.0 kcal/mol
Barrier: 33.5 ± 1.0 kcal/mol

Reactant: CC(=C=O)c1ccncc1.O=[N+]([O-])O
Product: CC(=C=O)C1=CC=N[C@H]2ON(O)O[C@@H]12
Reaction energy: +19.2 ± 1.0 kcal/mol
Barrier: 46.2 ± 1.0 kcal/mol

Reactant: O=C=C=C(Br)C1C=CCO1
Product: O=C=C[C@@]1(Br)[C@H]2C=CO[C@H]21
Reaction energy: -5.8 ± 0.7 kcal/mol
Barrier: 43.0 ± 0.7 kcal/mol

Reactant: O=C=C=C(Br)C1C=CCO1
Product: O=C=C1[C@H](Br)[C@@]12C=CCO2
Reaction energy: +5.9 ± 0.7 kcal/mol
Barrier: 47.1 ± 0.7 kcal/mol

Reactant: O=C=C=C(Br)C1C=CCO1
Product: O=C=C=CBr.c1ccoc1
Reaction energy: +7.3 ± 0.7 kcal/mol
Barrier: 48.2 ± 0.7 kcal/mol

Reactant: O=C=C=C(Br)C1C=CCO1
Product: O=C=C1OCC=CC=C1Br
Reaction energy: -8.9 ± 0.7 kcal/mol
Barrier: 67.6 ± 2.1 kcal/mol

Reactant: O=C=C=C(Br)C1C=CCO1
Product: Br[C@]12C#CO[C@@H]3CO[C@H]1[C@@H]32
Reaction energy: +63.7 ± 0.7 kcal/mol
Barrier: 68.4 ± 0.7 kcal/mol

Reactant: O=C=C=C(Br)C1C=CCO1
Product: O=C1C=C(Br)[C@H]2OC=C[C@@H]12
Reaction energy: -41.7 ± 0.7 kcal/mol
Barrier: 77.5 ± 0.7 kcal/mol

Reactant: C1[C@H]2NN[C@@H]1O2.C=CNCCF
Product: FCCNCCN1N[C@H]2C[C@@H]1O2
Reaction energy: -15.1 ± 0.8 kcal/mol
Barrier: 61.9 ± 0.8 kcal/mol

Reactant: CP(C)CC(=C=O)CF
Product: C=C(CP(C)C)C(=O)F
Reaction energy: -21.2 ± 0.6 kcal/mol
Barrier: 45.0 ± 0.6 kcal/mol

Reactant: CP(C)CC(=C=O)CF
Product: C=C(C=O)CF.C=PC
Reaction energy: +28.6 ± 0.6 kcal/mol
Barrier: 52.0 ± 0.6 kcal/mol

Reactant: CP(C)CC(=C=O)CF
Product: CP1CC(O)=C(CF)C1
Reaction energy: -15.4 ± 0.6 kcal/mol
Barrier: 72.3 ± 0.6 kcal/mol

Reactant: CP(C)CC(=C=O)CF
Product: CCP(C)C(=C=O)CF
Reaction energy: -4.3 ± 0.6 kcal/mol
Barrier: 93.3 ± 0.7 kcal/mol

Reactant: Cn1cccc1O.O=NC(=O)CS
Product: CN1C(=O)C=CC1O/N=C(/O)CS
Reaction energy: -44.1 ± 0.9 kcal/mol
Barrier: -3.8 ± 0.9 kcal/mol

Reactant: Cn1cccc1O.O=NC(=O)CS
Product: CN1C(O)=CCC1SCC(=O)N=O
Reaction energy: -3.8 ± 2.2 kcal/mol
Barrier: 29.7 ± 2.2 kcal/mol

Reactant: CC(=C(F)F)/C(O)=C/CO
Product: C=CC(=O)C(C)=C(F)F.O
Reaction energy: +3.1 ± 0.7 kcal/mol
Barrier: 29.5 ± 0.7 kcal/mol

Reactant: O=C=CCBr
Product: C=CC(=O)Br
Reaction energy: -9.5 ± 0.4 kcal/mol
Barrier: 30.9 ± 0.4 kcal/mol

Reactant: O=C=CCBr
Product: Br.C=C=C=O
Reaction energy: +36.2 ± 0.4 kcal/mol
Barrier: 42.1 ± 0.4 kcal/mol

Reactant: O=C=CCBr
Product: O=C/C=C/Br
Reaction energy: +0.4 ± 0.3 kcal/mol
Barrier: 68.7 ± 0.3 kcal/mol

Reactant: O=C=CCBr
Product: OC#CCBr
Reaction energy: +31.5 ± 0.4 kcal/mol
Barrier: 93.1 ± 0.4 kcal/mol

Reactant: O/C=C\CS.SSC1=NNC1
Product: O=C[C@H](CS)[C@@]1(SS)CNN1
Reaction energy: -21.8 ± 0.8 kcal/mol
Barrier: 24.7 ± 0.8 kcal/mol

Reactant: O/C=C\CS.SSC1=NNC1
Product: OC[C@H](CS)[C@@]1(SS)CN=N1
Reaction energy: -22.6 ± 0.8 kcal/mol
Barrier: 33.5 ± 0.8 kcal/mol

Reactant: O/C=C\CS.SSC1=NNC1
Product: OC(CCS)N1NC=C1SS
Reaction energy: -16.9 ± 0.8 kcal/mol
Barrier: 37.1 ± 0.8 kcal/mol

Reactant: O/C=C\CS.SSC1=NNC1
Product: O[C@H](/C=C/S)[C@@]1(SS)CNN1
Reaction energy: -16.4 ± 0.8 kcal/mol
Barrier: 39.2 ± 0.8 kcal/mol

Reactant: O/C=C\CS.SSC1=NNC1
Product: OCC(CS)SSC1=NNC1
Reaction energy: -25.2 ± 0.8 kcal/mol
Barrier: 40.7 ± 0.8 kcal/mol